Lowest calculated barriers found (gas phase, electronic energies; relative to separate molecules; products apart, ions in contact; closed-shell steps only; machine-learned potential)

# COP(=O)(OC)OCOc1ccccc1.O=[O+][O-]

| product | barrier (kcal/mol) | reaction energy (kcal/mol) |
|---|---|---|
| COP(=O)(OC)OC(OOO)Oc1ccccc1 | 30 ± 2 | -54 ± 1 |
| COP1(OC)(OCOc2ccccc2)OOOO1 | 46 ± 1 | 30 ± 1 |

# CNSC(=C(C)C)C(C)Br

| product | barrier (kcal/mol) | reaction energy (kcal/mol) |
|---|---|---|
| C=N.CC(C)C(=S)C(C)Br | 40 ± 1 | 9 ± 1 |

# C=C=C1CCNC1

| product | barrier (kcal/mol) | reaction energy (kcal/mol) |
|---|---|---|
| C=[C-]C1=CC[NH2+]C1 | 70 ± 1 | 60 ± 1 |
| C=CC(=C)CN=C | 71 ± 2 | -1 ± 1 |

# C=C(C)[N+](=O)OC(C)(C)C

| product | barrier (kcal/mol) | reaction energy (kcal/mol) |
|---|---|---|
| C=C=C.CC(C)(C)ON=[OH+] | 46 ± 1 | 39 ± 1 |
| C=C(C)N=O.C[O+]=C(C)C | 54 ± 1 | -7 ± 1 |

# COP(=O)(OC)OC.[N-]=[N+]=N

| product | barrier (kcal/mol) | reaction energy (kcal/mol) |
|---|---|---|
| COP(O)(N=[N+]=[N-])(OC)OC | 30 ± 1 | 20 ± 1 |
| COP(=O)(OC)[O+](C)[NH-].N#N | 46 ± 2 | 39 ± 1 |
| COP1(OC)(OC)NN=NO1 | 47 ± 1 | 30 ± 1 |
| COP(=O)(OC)OC/N=N\N | 54 ± 1 | -9 ± 1 |
| COP(=O)(OC)OCNN=N | 64 ± 1 | -9 ± 1 |
| COP1(OC)(OC)N=NNO1 | 68 ± 1 | 51 ± 1 |
| COP(=O)(OC)OC[N+](=[N-])N | 81 ± 1 | 17 ± 1 |

# C=C=C1CC[C@@H](C)[C@]1(C)S

| product | barrier (kcal/mol) | reaction energy (kcal/mol) |
|---|---|---|
| CC#CCCC(C)C(C)=S | 36 ± 1 | 11 ± 1 |
| C=C[C@@]12CC[C@@H](C)[C@]1(C)S2 | 38 ± 1 | -17 ± 1 |
| C=C(S)C(C)CCC#CC | 57 ± 1 | 16 ± 1 |
| C=CCC/C(C=C)=C(/C)S | 62 ± 1 | 4 ± 1 |